Computed reactions, easiest found (electronic energies, gas phase; relative to separate molecules; ±0.7 kcal/mol)

reaction, reaction energy, barrier (kcal/mol)
CCC1C=CO1.[SiH3]CC=S >> CCC1=C[C@@H]([C@H](S)C[SiH3])O1  -27.3  23.9
CCC1C=CO1.[SiH3]CC=S >> CC[C@@H]1OC[C@H]1S/C=C/[SiH3]  -26.1  24.4
CCC1C=CO1.[SiH3]CC=S >> CCC1=C[C@@H]([C@@H](S)C[SiH3])O1  -27.4  24.5
CCC1C=CO1.[SiH3]CC=S >> CCC1=CC(SCC[SiH3])O1  -24.7  28.4